Isomers by computed energy, kcal/mol (gas phase, electronic energies; best shapes found; ±0.5 kcal/mol)

CC(O)(C=O)NCC=N  0
C[C@@]1(O)[C@@H](O)N[C@H]2CN21  5
C[C@@](O)(C=O)N1C[C@@H]1N  12
C[C@@]1(N2C[C@@H]2N)O[C@@H]1O  27

C#CCCC(=N)C(C)=O  0
C=C=CNC(=C)C(C)=O  3
C#CCCC(=N)C(=C)O  13
CC1(O)C=C=CCC1=N  17
CC1=C2CCC(=CN2)O1  79

CNC(C)=O  0
COC(C)=N  16
C=C(N)OC  28
CC1(N)CO1  32

OC1CCCN1  0
NC1CCCO1  2
N=CCCCO  10
N/C=C/CCO  12

C=C(CO)OC(=S)/C=C(\N)Cl  0
C=C1CO[C@@]2(C[C@H](Cl)NS2)O1  2
C=C(CO)OC(=S)CC(=N)Cl  6
C=C1CO[C@@H]2[C@H](Cl)NS[C@H]2O1  18
C=C(CO)OC1=CC(Cl)NS1  20

O=C1CC2CN2N1  0
OC1=CCCN=N1  6
OC1=NN2CC2C1  9
OC1CC=CN=N1  9
OC1C=CCN=N1  14
CC1CN1N=C=O  17
C=C/N=N\C(=C)O  31